Loss of acetic acid, calculated (gas phase, no zero-point energy; products apart; closed-shell steps only)

barrier, reaction energy in kJ/mol
CC(O)OC(C)(C)F → CC(=O)O.CC(C)F: 401 ± 9, -16 ± 2
CC(C)=C(C)CC(C)(O)O → CC(=O)O.CC(C)=C(C)C: 331 ± 2, -1 ± 2
CC(=O)C(N)CO → C=CN.CC(=O)O: 269 ± 2, +10 ± 2
CC(C)=C(C)CC(C)(O)O → C=C(C)C(C)C.CC(=O)O: 173 ± 2, +2 ± 2
CCC(P)(Br)C(C)(O)O → CC(=O)O.CCC(P)Br: 317 ± 3, -9 ± 3